Calculated reactions, lowest barriers found (electronic energies, gas phase; reactants and products apart; closed-shell steps only)

reaction, barrier, reaction energy (kcal/mol)
CCC(C)/C=C/C1CC1>>C=C/C=C\CC(C)CC,60.8 ± 0.4,-7.9 ± 0.4
CCC(C)/C=C/C1CC1>>C=CC/C=C/C(C)CC,62.0 ± 2.0,-5.6 ± 0.4
CCC(C)/C=C/C1CC1>>C/C=C/C=C/C(C)CC,63.0 ± 2.0,-12.2 ± 0.4
CCC(C)/C=C/C1CC1>>C=C(C)/C=C/C(C)CC,70.1 ± 2.0,-12.8 ± 0.4
OC1CSC=C(F)O1>>O=CCSCC(=O)F,29.2 ± 0.6,-11.4 ± 0.6
OC1CSC=C(F)O1>>C=CO.O=C(F)C=S,34.1 ± 0.6,24.0 ± 0.6
OC1CSC=C(F)O1>>O=CCS/C=C(\O)F,42.2 ± 0.6,4.6 ± 0.6
OC1CSC=C(F)O1>>O=C(F)CS/C=C/O,56.3 ± 0.6,-4.1 ± 0.6
C=C1N=N[C@]1(F)[C@H](C)F>>C=C=N/N=C(/F)C(C)F,38.9 ± 0.6,-2.2 ± 0.6
C=C1N=N[C@]1(F)[C@H](C)F>>C=CC1(F)N=NC1=C.F,66.4 ± 0.6,15.6 ± 0.6
C=C1N=N[C@]1(F)[C@H](C)F>>C=C1N=N/C1=C(\C)F.F,74.3 ± 0.6,12.2 ± 0.6
COC(=O)ON1OS1.OC/C=C\[SiH3]>>COC(O[SiH2]/C=C\CO)ON1OS1,34.3 ± 0.9,-29.5 ± 0.9
COC(=O)ON1OS1.OC/C=C\[SiH3]>>COC(=O)O[C@H]([SiH3])[C@H](CO)N1OS1,41.8 ± 0.9,-50.1 ± 0.9
C=C/C(=C\CC)CNC>>C/C=C/C(=C\C)CNC,39.1 ± 0.7,-2.4 ± 0.6
C=C/C(=C\CC)CNC>>CC[CH-]C1=CC[NH+](C)C1,45.5 ± 0.6,44.0 ± 0.6
C=C/C(=C\CC)CNC>>C=CC(=C)CCC.C=N,58.5 ± 0.6,14.8 ± 0.6
C=C/C(=C\CC)CNC>>CNCC1=CCCC1C,95.3 ± 0.7,-16.3 ± 0.6
C/C=C(/CCl)C(=O)O>>C=CC(CCl)=C(O)O,40.1 ± 0.6,20.9 ± 0.6
C/C=C(/CCl)C(=O)O>>C=CC(=C=O)CCl.O,64.2 ± 0.6,36.6 ± 0.6
C/C=C(/CCl)C(=O)O>>C/C=C/CCl.O=C=O,68.0 ± 0.6,-4.9 ± 0.6